Computed reactions and barriers (gas phase, no zero-point energy; machine-learned potential)

reactant: FC#CN1[CH2:1][C@H:2]2[O:3][C@@H:4]12
product: FC#C[N+](=[CH2:1])/[CH:4]=[CH:2]/[O-:3]
bonds: broken C1–C2, O3–C4
barrier: 128 ± 2 kJ/mol
reaction energy: -6 ± 2 kJ/mol

reactant: FC#CN1C[C@H:1]2O[C@@H:2]12
product: FC#CN1C[CH:1]=[O+][CH-:2]1
bonds: broken C1–C2
barrier: 176 ± 2 kJ/mol
reaction energy: 80 ± 2 kJ/mol

reactant: FC#C[N:1]1C[C@H:2]2[O:3][C@@H:4]12
product: FC#C[N:1]1C[CH:2]1[CH:4]=[O:3]
bonds: broken N1–C4, C2–O3; formed N1–C2
barrier: 201 ± 9 kJ/mol
reaction energy: -81 ± 2 kJ/mol

reactant: FC#CN1[C@H]2[C@@H:2]([CH2:1]1)[O:3]2
product: FC#CN1C([OH:3])[CH:2]=[CH:1]1
bonds: broken C1–H4, C2–O3; formed O3–H4
barrier: 304 ± 2 kJ/mol
reaction energy: -57 ± 2 kJ/mol